Computed activation energies (electronic energies, gas phase; relative to separate molecules)

**C#CC(N)=O.O=[O+][O-]**
  NC(=O)C1=COOO1   activation energy 0.33 ± 0.02 eV
  C#CC(=O)NOOO   activation energy 1.39 ± 0.09 eV


**CC(C)(Cl)OCCC#N**
  C=C(C)OCCC#N.Cl   activation energy 1.61 ± 0.03 eV
  CC(CCl)OCCC#N   activation energy 2.98 ± 0.03 eV
  C=C(C)Cl.N#CCCO   activation energy 3.21 ± 0.03 eV
  CC(C)(Cl)OCC=C=N   activation energy 4.07 ± 0.03 eV


**CCCCCC=S**
  C=CCC.C=CS   activation energy 2.15 ± 0.02 eV
  CCCC/C=C/S   activation energy 2.59 ± 0.02 eV
  C=CCCC.C=S   activation energy 2.76 ± 0.09 eV
  CC[C@H]1CC[C@H]1S   activation energy 2.97 ± 0.02 eV


**ClC1C=CCO1**
  Cl.c1ccoc1   activation energy 1.35 ± 0.02 eV
  ClC1C=COC1   activation energy 1.55 ± 0.02 eV
  C=CC(Cl)C=O   activation energy 2.23 ± 0.02 eV
  Cl[C@H]1[C@H]2CO[C@@H]12   activation energy 2.24 ± 0.02 eV
  Clc1ccco1.[H][H]   activation energy 2.70 ± 0.02 eV
  O=CC/C=C/Cl   activation energy 2.90 ± 0.09 eV